Loss of water, calculated barrier and reaction energy (electronic energies, gas phase; reactants and products apart; closed-shell steps only; ±0.6 kcal/mol)

(barrier, reaction energy; kcal/mol)
C=CC(=O)CC(=O)O.F | C=CC(=O)C=C=O.F.O | 48 | 30
CN(C)C(O)(C#N)CC=O | CN(C)/C(C#N)=C\C=O.O | 54 | 9
CC(=O)C(O)NCO | C=NC(O)C(C)=O.O | 55 | 12
CC(O)(C#N)CCO | C=CC(C)(O)C#N.O | 68 | 13
C[C@@]1(O)CCC=C[C@@H]1F | C=C1CCC=CC1F.O | 71 | 18
N#CC(O)(CS)CCO | C=CC(O)(C#N)CS.O | 71 | 14
C#CC(C)(O)C#N | C#CC(=C)C#N.O | 72 | 8
CC(O)(C#N)c1ccc(C#N)cc1 | C=C(C#N)c1ccc(C#N)cc1.O | 73 | 10
CC(=O)C(O)(C#N)CC(C)(C)C | CC(=O)/C(C#N)=C/C(C)(C)C.O | 73 | 7
C=CCC(C)(O)C#N | C=C/C=C(\C)C#N.O | 74 | 8
N#CC(O)CCCO | C=CCC(O)C#N.O | 74 | 13
CC#CC(O)(C#N)CC(F)(F)F | C=C=C=C(C#N)CC(F)(F)F.O | 75 | 15
COCC(O)(C#N)CCCl | COC/C(C#N)=C/CCl.O | 76 | 12
C#CCCC(O)(C#N)C(C)=O | C#CC/C=C(\C#N)C(C)=O.O | 77 | 10
CCCC(O)(C#N)CF | CC/C=C(/C#N)CF.O | 79 | 13